Computed barriers and reaction energies (gas phase, no zero-point energy; products apart; machine-learned potential)

BrC#CC([SH:1])=[O:2] → BrC#CC(=[S:1])[OH:2] ([1,3] hydrogen shift): broken S1-H3; formed O2-H3; ΔE = 4 ± 2 kJ/mol, Ea = 129 ± 2 kJ/mol

O=[C:2]([SH:1])[C:3]#[C:4]Br → O=[C:2]1[C:3]([SH:1])=[C:4]1Br (rearrangement): broken S1-C2; formed S1-C3, C2-C4; ΔE = 11 ± 2 kJ/mol, Ea = 186 ± 2 kJ/mol

O=[C:2](C#[C:3]Br)[SH:1] → O=[C:2]=C=[C:3](Br)[SH:1] ([1,3] shift of a group): broken S1-C2; formed S1-C3; ΔE = -24 ± 2 kJ/mol, Ea = 221 ± 2 kJ/mol

O=[C:2]([SH:1])[C:3]#CBr → BrC#[CH:3].O=[C:2]=[S:1] (fragmentation): broken S1-H4, C2-C3; formed C3-H4; ΔE = -37 ± 2 kJ/mol, Ea = 222 ± 9 kJ/mol

O=C([SH:1])[C:2]#[C:3]Br → O=C1[S:1]/[C:2]1=[CH:3]/Br (rearrangement): broken S1-H4; formed S1-C2, C3-H4; ΔE = -35 ± 2 kJ/mol, Ea = 255 ± 2 kJ/mol